Lowest calculated barriers found (gas phase, no zero-point energy; reactants and products apart; closed-shell steps only)

Reactant: N=C(N)CCS
Product: NC1(N)CCS1
Barrier: 25.9 ± 0.4 kcal/mol
Reaction energy: +9.1 ± 0.4 kcal/mol

Reactant: N=C(N)CCS
Product: C=C(N)N.C=S
Barrier: 35.8 ± 0.4 kcal/mol
Reaction energy: +36.0 ± 0.4 kcal/mol

Reactant: N=C(N)CCS
Product: NC(N)=CCS
Barrier: 60.7 ± 0.4 kcal/mol
Reaction energy: +8.4 ± 0.4 kcal/mol

Reactant: N=C(N)CCS
Product: N.N#CCCS
Barrier: 66.4 ± 0.4 kcal/mol
Reaction energy: +9.7 ± 0.4 kcal/mol

Reactant: N=C(N)CCS
Product: C=CC(=N)N.S
Barrier: 72.1 ± 0.5 kcal/mol
Reaction energy: +20.5 ± 0.4 kcal/mol

Reactant: N=C(N)CCS
Product: NC1CCSN1
Barrier: 80.2 ± 0.4 kcal/mol
Reaction energy: +9.1 ± 0.4 kcal/mol

* * *

Reactant: CCC(=C=S)C1C=C1
Product: CCC#CSC1C=C1
Barrier: 33.1 ± 0.6 kcal/mol
Reaction energy: +12.9 ± 0.6 kcal/mol

Reactant: CCC(=C=S)C1C=C1
Product: CCC1=CC=CC1=S
Barrier: 33.4 ± 0.6 kcal/mol
Reaction energy: -58.9 ± 0.6 kcal/mol

Reactant: CCC(=C=S)C1C=C1
Product: C=C.SC#CC1C=C1
Barrier: 57.7 ± 0.6 kcal/mol
Reaction energy: +40.1 ± 0.6 kcal/mol

* * *

Reactant: C#CC(O)(C=C)OC
Product: C#CC(=O)C=C.CO
Barrier: 42.6 ± 0.3 kcal/mol
Reaction energy: +6.6 ± 0.3 kcal/mol

Reactant: C#CC(O)(C=C)OC
Product: C=C=C(O)C=C.C=O
Barrier: 46.6 ± 0.4 kcal/mol
Reaction energy: +8.1 ± 0.3 kcal/mol

Reactant: C#CC(O)(C=C)OC
Product: C#C/C(O)=C/C.C=O
Barrier: 46.6 ± 0.3 kcal/mol
Reaction energy: +6.6 ± 0.3 kcal/mol

Reactant: C#CC(O)(C=C)OC
Product: C#C.C=CC(=O)OC
Barrier: 56.1 ± 0.4 kcal/mol
Reaction energy: -6.3 ± 0.3 kcal/mol

Reactant: C#CC(O)(C=C)OC
Product: C#C.C=C=C(O)OC
Barrier: 71.4 ± 0.3 kcal/mol
Reaction energy: +37.7 ± 0.3 kcal/mol

* * *

Reactant: C=NC1(N)CO1.C[C@@H]([C@H](N)F)N1NO1
Product: C=NC(N)=O.C=[NH+]N([O-])[C@@H](C)[C@H](N)F
Barrier: 38.0 ± 1.0 kcal/mol
Reaction energy: -52.4 ± 1.0 kcal/mol

* * *

Reactant: CCO[C@@]1(N)CN(C)[C@@H]1C
Product: CC1C(=N)CN1C.CCO
Barrier: 58.6 ± 0.7 kcal/mol
Reaction energy: +17.1 ± 0.7 kcal/mol

Reactant: CCO[C@@]1(N)CN(C)[C@@H]1C
Product: C/C=C(\N)OCC.C=NC
Barrier: 67.9 ± 2.1 kcal/mol
Reaction energy: +12.9 ± 0.7 kcal/mol

* * *

Reactant: C[C@@H]1S[C@@]1(C)CF
Product: C/C(S)=C(\C)CF
Barrier: 60.1 ± 2.1 kcal/mol
Reaction energy: +5.3 ± 0.5 kcal/mol

Reactant: C[C@@H]1S[C@@]1(C)CF
Product: C=C(CF)C(C)S
Barrier: 61.2 ± 0.5 kcal/mol
Reaction energy: +7.9 ± 0.5 kcal/mol

Reactant: C[C@@H]1S[C@@]1(C)CF
Product: C=CC(C)(S)CF
Barrier: 63.2 ± 0.5 kcal/mol
Reaction energy: +7.5 ± 0.5 kcal/mol

Reactant: C[C@@H]1S[C@@]1(C)CF
Product: C=C(C)C(C)SF
Barrier: 74.5 ± 2.1 kcal/mol
Reaction energy: +17.0 ± 0.5 kcal/mol

* * *

Reactant: O=C1CC2CCSC(=S)N2S1
Product: O=C1/C=C/CCS/C(S)=N/S1
Barrier: 67.3 ± 0.8 kcal/mol
Reaction energy: +33.4 ± 0.8 kcal/mol

Reactant: O=C1CC2CCSC(=S)N2S1
Product: O=C1C/C=C/CS/C(S)=N/S1
Barrier: 69.4 ± 0.8 kcal/mol
Reaction energy: +33.0 ± 0.8 kcal/mol

Reactant: O=C1CC2CCSC(=S)N2S1
Product: [O-]C1=CC2CCSC(=S)[NH+]2S1
Barrier: 69.8 ± 0.8 kcal/mol
Reaction energy: +58.1 ± 0.8 kcal/mol

Reactant: O=C1CC2CCSC(=S)N2S1
Product: O=C=CC1CCSC(=S)N1S
Barrier: 74.6 ± 0.8 kcal/mol
Reaction energy: +31.5 ± 0.8 kcal/mol

Reactant: O=C1CC2CCSC(=S)N2S1
Product: O=C1CC(CC=S)N(C=S)S1
Barrier: 89.1 ± 2.2 kcal/mol
Reaction energy: +23.6 ± 0.8 kcal/mol

* * *

Reactant: C/C=C/N=S.CSC
Product: CSCC(C)/C=N\S
Barrier: 35.9 ± 2.1 kcal/mol
Reaction energy: -34.1 ± 2.1 kcal/mol

* * *

Reactant: O=C1CN2C=C(F)SN12
Product: [O-]C1=N[S+]=C(F)C=NC1
Barrier: 15.2 ± 0.7 kcal/mol
Reaction energy: -15.6 ± 0.6 kcal/mol

Reactant: O=C1CN2C=C(F)SN12
Product: C=C=O.Fc1cnns1
Barrier: 37.9 ± 2.1 kcal/mol
Reaction energy: -8.3 ± 0.6 kcal/mol

* * *

Reactant: CC(=O)C1(CN)CN1N
Product: C/C(O)=C(\CN)CN=N
Barrier: 12.0 ± 0.7 kcal/mol
Reaction energy: -5.4 ± 0.7 kcal/mol

Reactant: CC(=O)C1(CN)CN1N
Product: C[C@@]1(O)NN2C[C@@]21CN
Barrier: 54.5 ± 0.6 kcal/mol
Reaction energy: +12.7 ± 0.6 kcal/mol

Reactant: CC(=O)C1(CN)CN1N
Product: C=C(O)C1(CN)CN1N
Barrier: 73.0 ± 0.6 kcal/mol
Reaction energy: +10.9 ± 0.7 kcal/mol

* * *

Reactant: COC(C)(C)C(C)Br
Product: COC(C)C(C)(C)Br
Barrier: 48.8 ± 0.6 kcal/mol
Reaction energy: -1.0 ± 0.6 kcal/mol

Reactant: COC(C)(C)C(C)Br
Product: COC(C)(Br)C(C)C
Barrier: 53.2 ± 0.6 kcal/mol
Reaction energy: -3.2 ± 0.6 kcal/mol

Reactant: COC(C)(C)C(C)Br
Product: C=C(C)C(C)Br.CO
Barrier: 65.0 ± 0.6 kcal/mol
Reaction energy: +16.9 ± 0.6 kcal/mol

Reactant: COC(C)(C)C(C)Br
Product: CC(C)=C(C)Br.CO
Barrier: 69.5 ± 0.6 kcal/mol
Reaction energy: +17.0 ± 0.6 kcal/mol

Reactant: COC(C)(C)C(C)Br
Product: COC(C)(C)CCBr
Barrier: 69.7 ± 0.6 kcal/mol
Reaction energy: +0.9 ± 0.6 kcal/mol

* * *

Reactant: CC1N=C(O)CN1C
Product: CC1NC(=O)CN1C
Barrier: 42.2 ± 0.6 kcal/mol
Reaction energy: -10.4 ± 0.6 kcal/mol

Reactant: CC1N=C(O)CN1C
Product: C=C/N=C(/O)CNC
Barrier: 69.3 ± 0.6 kcal/mol
Reaction energy: +18.7 ± 0.6 kcal/mol

Reactant: CC1N=C(O)CN1C
Product: C=NCC(O)/N=C/C
Barrier: 77.0 ± 0.7 kcal/mol
Reaction energy: +20.1 ± 0.6 kcal/mol

Reactant: CC1N=C(O)CN1C
Product: C/C=N\C1(O)CN1C
Barrier: 77.4 ± 2.1 kcal/mol
Reaction energy: +36.9 ± 0.6 kcal/mol

Reactant: CC1N=C(O)CN1C
Product: CC(N=C=O)N(C)C
Barrier: 81.8 ± 0.6 kcal/mol
Reaction energy: 0.0 ± 0.6 kcal/mol